Calculated reaction path (electronic energies, gas phase; ±0.03 eV)

CN(C)CC1(C)CN1C → [CH2-]/[N+](C)=C(/C)CN(C)C (ring opening)

Start (Å)
C 2.33 -1.59 1.10
N 1.04 -1.15 0.61
C 0.07 -1.17 1.69
C 1.15 0.18 0.03
C -0.09 0.60 -0.72
C -0.59 -0.41 -1.72
C -0.27 2.05 -0.98
N -1.03 1.40 0.09
C -2.45 1.24 -0.14
H 2.72 -0.94 1.90
H 3.05 -1.60 0.28
H 2.25 -2.60 1.50
H 0.35 -0.49 2.51
H -0.91 -0.87 1.32
H -0.01 -2.18 2.08
H 1.99 0.16 -0.68
H 1.38 0.94 0.79
H 0.23 -0.73 -2.36
H -1.37 0.00 -2.36
H -0.98 -1.29 -1.22
H -0.81 2.32 -1.87
H 0.48 2.76 -0.65
H -2.73 1.16 -1.20
H -2.96 2.11 0.27
H -2.81 0.36 0.38

Saddle point (Å), 1.91 eV above the start
C 2.44 -1.58 0.95
N 1.10 -1.23 0.53
C 0.19 -1.27 1.66
C 1.09 0.10 -0.09
C -0.23 0.38 -0.73
C -0.78 -0.60 -1.73
C -0.31 2.46 -0.72
N -1.03 1.38 -0.25
C -2.46 1.32 -0.06
H 2.84 -0.88 1.70
H 3.11 -1.57 0.09
H 2.44 -2.58 1.38
H 0.48 -0.55 2.45
H -0.82 -1.03 1.34
H 0.19 -2.27 2.09
H 1.89 0.10 -0.84
H 1.31 0.90 0.64
H 0.01 -1.19 -2.17
H -1.33 -0.08 -2.52
H -1.48 -1.30 -1.25
H -0.10 2.53 -1.78
H -0.03 3.27 -0.06
H -3.00 1.27 -1.01
H -2.76 2.23 0.46
H -2.72 0.46 0.55

Product (Å), 0.98 eV from the start
C 2.70 -1.42 0.16
N 1.25 -1.30 0.21
C 0.76 -1.71 1.51
C 0.86 0.08 -0.06
C -0.60 0.25 -0.29
C -1.46 -0.86 -0.80
C -0.27 2.64 -0.22
N -1.03 1.52 -0.32
C -2.46 1.74 -0.54
H 3.20 -0.79 0.90
H 3.05 -1.14 -0.83
H 2.97 -2.46 0.34
H 1.15 -1.06 2.32
H -0.32 -1.67 1.54
H 1.08 -2.73 1.71
H 1.43 0.43 -0.94
H 1.17 0.75 0.77
H -0.86 -1.77 -0.82
H -1.82 -0.68 -1.82
H -2.34 -1.05 -0.19
H 0.79 2.55 -0.14
H -0.77 3.57 -0.06
H -2.71 1.54 -1.58
H -2.69 2.78 -0.32
H -3.04 1.09 0.11

Changing bonds at start, saddle and product (Å; atoms numbered as listed): C5–C7 1.48, 2.08, 2.41


CN(C)CO/C=C\C1CO1 → CN(C)COC/C=C\C=O

Start (Å)
C 0.35 -0.56 2.62
C 0.80 0.31 1.71
O 0.44 0.28 0.41
C 0.68 1.52 -0.30
C -0.66 -1.62 2.41
C -0.95 -2.24 1.11
O -1.85 -1.29 1.68
N 0.36 1.39 -1.67
C 1.20 0.43 -2.37
C -1.06 1.13 -1.89
H 0.74 -0.45 3.62
H 1.51 1.08 1.99
H 1.74 1.77 -0.19
H 0.07 2.30 0.15
H -0.87 -2.21 3.29
H -1.32 -3.26 1.09
H -0.42 -1.90 0.24
H 2.24 0.67 -2.20
H 1.02 -0.60 -2.05
H 1.00 0.50 -3.44
H -1.65 1.87 -1.35
H -1.27 1.22 -2.95
H -1.36 0.13 -1.55

Saddle point (Å), 2.21 eV above the start
C 0.65 -0.76 2.53
C 0.97 0.15 1.47
O 0.00 0.83 0.92
C 0.34 1.80 -0.17
C -0.23 -1.75 2.27
C -0.57 -1.96 0.83
O -1.75 -1.44 0.54
N 0.04 1.35 -1.45
C 0.92 0.32 -1.98
C -1.37 1.05 -1.67
H 1.14 -0.63 3.49
H 1.98 0.53 1.31
H 1.40 2.03 -0.07
H -0.28 2.65 0.09
H -0.66 -2.38 3.04
H -0.43 -3.02 0.54
H 0.29 -1.41 0.30
H 1.96 0.59 -1.78
H 0.73 -0.67 -1.56
H 0.79 0.26 -3.06
H -1.97 1.90 -1.35
H -1.54 0.90 -2.73
H -1.70 0.16 -1.11

Product (Å), -0.86 eV from the start
C -0.03 -1.09 2.12
C 0.24 -0.37 0.83
O -0.06 1.00 1.02
C 0.56 1.87 0.08
C 0.00 -2.41 2.30
C 0.32 -3.36 1.22
O 0.67 -3.04 0.10
N 0.09 1.83 -1.26
C 0.59 0.77 -2.12
C -1.34 2.02 -1.39
H -0.27 -0.44 2.95
H 1.29 -0.50 0.54
H 1.64 1.67 0.07
H 0.37 2.86 0.49
H -0.22 -2.83 3.27
H 0.21 -4.43 1.48
H -0.35 -0.81 0.03
H 1.67 0.67 -1.97
H 0.13 -0.20 -1.94
H 0.42 1.04 -3.16
H -1.66 2.86 -0.77
H -1.59 2.24 -2.43
H -1.92 1.14 -1.08

Bond lengths, start to saddle to product (Å; atoms in order): C5–O7 1.44, 2.33, 2.38; C6–H17 1.08, 1.14, 2.90; C2–H17 2.92, 2.07, 1.09